Lowest calculated barriers found (electronic energies, gas phase; reactants and products apart)

From C=CC#C[C@](O)(F)O[C@H](C)N
* C=CC#CC(O)(O)F.CC=N, barrier 166 ± 3 kJ/mol, ΔE 76 ± 3 kJ/mol
* C=CC#CC(=O)F.CC(N)O, barrier 187 ± 3 kJ/mol, ΔE 29 ± 3 kJ/mol
* C=C/C=C1/O[C@@]1(F)O[C@H](C)N, barrier 290 ± 3 kJ/mol, ΔE 39 ± 3 kJ/mol
* C=CC1=C[C@](O)(F)O[C@@H](N)C1, barrier 336 ± 3 kJ/mol, ΔE -157 ± 3 kJ/mol
* C=C=C=C=C(F)OC(C)N.O, barrier 354 ± 3 kJ/mol, ΔE 182 ± 3 kJ/mol  (loss of water)

From CCCNC(=O)CBr
* CCC/N=C(/O)CBr, barrier 207 ± 2 kJ/mol, ΔE 67 ± 2 kJ/mol  ([1,3] hydrogen shift)
* C=CC.N=C(O)CBr, barrier 270 ± 2 kJ/mol, ΔE 136 ± 2 kJ/mol  (loss of propene)
* CCCOC(=N)CBr, barrier 303 ± 2 kJ/mol, ΔE 71 ± 2 kJ/mol  ([1,3] shift of a group)
* CCC[NH2+]/C([O-])=C\Br, barrier 326 ± 2 kJ/mol, ΔE 172 ± 2 kJ/mol  ([1,3] hydrogen shift)
* CBr.CCCN=C=O, barrier 360 ± 2 kJ/mol, ΔE 74 ± 2 kJ/mol  (loss of bromomethane)
* NCCCC(=O)CBr, barrier 380 ± 2 kJ/mol, ΔE 67 ± 2 kJ/mol
* C=NC(=O)CBr.CC, barrier 418 ± 2 kJ/mol, ΔE 146 ± 2 kJ/mol  (loss of ethane)

From CC#C[C@]1(N)O[C@H]1C
* CC#CC(=N)C(C)O, barrier 114 ± 2 kJ/mol, ΔE -74 ± 2 kJ/mol
* CC#CC(N)C(C)=O, barrier 151 ± 2 kJ/mol, ΔE -83 ± 2 kJ/mol
* C=C=C=C(N)C(C)O, barrier 192 ± 2 kJ/mol, ΔE -16 ± 2 kJ/mol
* C=CC(N)(O)C#CC, barrier 262 ± 2 kJ/mol, ΔE -26 ± 2 kJ/mol

From CC1=CC=NC1.O=C1CC1(O)S
* C[C@]12C=CN(C1)[C@@]1(C[C@@]1(O)S)O2, barrier 83 ± 4 kJ/mol, ΔE -35 ± 4 kJ/mol  ([4+2] cycloaddition)
* C=C1CN=C[C@H]1O[C@@H]1C[C@]1(O)S, barrier 160 ± 4 kJ/mol, ΔE -38 ± 4 kJ/mol  (addition)
* C[C@]1(S[C@]2(O)CC2=O)CC=NC1, barrier 187 ± 4 kJ/mol, ΔE -92 ± 4 kJ/mol  (addition)
* C[C@H]1CN=C[C@@H]1OC1=C[C@@]1(O)S, barrier 191 ± 4 kJ/mol, ΔE 22 ± 4 kJ/mol  (addition)
* C[C@H]1CN=C[C@@H]1O[C@@]1(S)CC1=O, barrier 220 ± 4 kJ/mol, ΔE -33 ± 4 kJ/mol  (addition)

From C=CC(C)(O)S
* C=CC(C)=S.O, barrier 170 ± 2 kJ/mol, ΔE 32 ± 2 kJ/mol  (loss of water)
* C=CC(C)=O.S, barrier 178 ± 2 kJ/mol, ΔE 28 ± 2 kJ/mol  (loss of hydrogen sulfide)
* C[C@H]1S[C@]1(C)O, barrier 235 ± 2 kJ/mol, ΔE -24 ± 2 kJ/mol
* C[C@H]1S[C@@]1(C)O, barrier 236 ± 2 kJ/mol, ΔE -25 ± 2 kJ/mol
* C=CC(=C)S.O, barrier 294 ± 2 kJ/mol, ΔE 53 ± 2 kJ/mol  (loss of water)
* C[C@]1(S)C[C@@H]1O, barrier 317 ± 9 kJ/mol, ΔE 41 ± 2 kJ/mol
* C=C=C(C)S.O, barrier 329 ± 2 kJ/mol, ΔE 107 ± 2 kJ/mol  (loss of water)

From CC(=O)C(C)(C)CO[SiH3]
* CC1O[SiH2]OCC1(C)C, barrier 179 ± 3 kJ/mol, ΔE -161 ± 3 kJ/mol
* C=C(O)C(C)(C)CO[SiH3], barrier 285 ± 3 kJ/mol, ΔE 44 ± 3 kJ/mol  ([1,3] hydrogen shift)
* C=C(C)CO[SiH3].CC=O, barrier 362 ± 3 kJ/mol, ΔE 126 ± 3 kJ/mol  (loss of acetaldehyde)
* C=C=O.CC(C)CO[SiH3], barrier 376 ± 3 kJ/mol, ΔE 119 ± 3 kJ/mol  (loss of ketene)
* CC(=O)C(C)(C)C.O=[SiH2], barrier 394 ± 3 kJ/mol, ΔE 104 ± 3 kJ/mol